Computed reactions, easiest found (gas phase, electronic energies; closed-shell steps only; from a machine-learned potential)

Reactions of C[C@@H]1C[C@@]12COC(=O)C2

| product | barrier (kcal/mol) | reaction energy (kcal/mol) |
|---|---|---|
| C[C@@H]1C[C@]12C=C(O)OC2 | 78.8 ± 0.4 | 24.5 ± 0.4 |
| CC(C)C1=COC(=O)C1 | 79.0 ± 2.0 | -9.2 ± 0.4 |
| C[C@@H]1C[C@@]1(C=C=O)CO | 81.1 ± 0.4 | 30.7 ± 0.4 |
| C[C@@H]1C[C@]1(C=O)CC=O | 82.2 ± 0.4 | 17.2 ± 0.4 |

Reactions of C[SiH2][C@@H]1CC[C@H](C)CN1

| product | barrier (kcal/mol) | reaction energy (kcal/mol) |
|---|---|---|
| C[SiH2]/C=C/CC(C)CN | 77.8 ± 0.6 | 12.4 ± 0.6 |
| C[C@H]1CC[Si@@H](C)CNC1 | 86.9 ± 0.7 | -2.2 ± 0.6 |
| C=NC(CCCC)[SiH2]C | 114.3 ± 0.7 | 15.7 ± 0.6 |

Reactions of C=C(O)C(C)=C=NCN

| product | barrier (kcal/mol) | reaction energy (kcal/mol) |
|---|---|---|
| C/C(C#N)=C(\O)CCN | 41.9 ± 2.1 | -35.6 ± 0.6 |
| C/C(O)=C(/C)[C]/N=C\N | 52.6 ± 0.6 | 15.3 ± 0.6 |
| CC(=O)C(C)=C=NCN | 52.7 ± 0.6 | -14.5 ± 0.6 |
| CC1(/C=N/CN)CC1=O | 54.3 ± 0.7 | 8.9 ± 0.6 |
| C=C1O/C(=N\CN)C1C | 62.5 ± 0.6 | -4.9 ± 0.6 |

Reactions of CC[SiH2]C1C=C1

| product | barrier (kcal/mol) | reaction energy (kcal/mol) |
|---|---|---|
| CC[Si@H]1[C@@H]2C[C@@H]21 | 48.3 ± 0.4 | -17.9 ± 0.4 |
| C#CC[SiH2]CC | 48.9 ± 0.4 | -25.5 ± 0.4 |
| CC[Si@@H]1[C@@H]2C[C@@H]21 | 49.5 ± 0.4 | -18.4 ± 0.4 |